Lowest calculated barriers found (electronic energies, gas phase; products apart; closed-shell steps only)

Reactions of C=CNC(C=C)C(=O)O

| product | barrier (kJ/mol) | reaction energy (kJ/mol) |
|---|---|---|
| N=CCC/C=C/C(=O)O | 143 ± 3 | -41 ± 3 |
| N=CCC/C=C\C(=O)O | 166 ± 3 | -35 ± 3 |
| C=CN/C=C/C.O=C=O | 182 ± 3 | -39 ± 3 |
| C=CC(/[NH+]=C/C)=C(/[O-])O | 286 ± 3 | 25 ± 3 |
| C[C@H]1CC=N[C@H]1C(=O)O | 310 ± 3 | -93 ± 3 |
| C=CNC1CCOC1=O | 323 ± 3 | -35 ± 3 |

* * *

Reactions of C=CCN/C=C\Br

| product | barrier (kJ/mol) | reaction energy (kJ/mol) |
|---|---|---|
| C=CCC(Br)C=N | 154 ± 2 | -31 ± 2 |
| Br[C@H]1NC[C@@H]2C[C@@H]21 | 213 ± 9 | -67 ± 2 |
| C=CC.N=C=CBr | 267 ± 2 | 112 ± 2 |
| C=CC/N=C/CBr | 272 ± 2 | -10 ± 2 |
| C=C=C.N=CCBr | 294 ± 2 | 119 ± 2 |
| C[C@H]1CN=C[C@@H]1Br | 331 ± 2 | -102 ± 2 |

* * *

Reactions of C=CNC(C)C=C

| product | barrier (kJ/mol) | reaction energy (kJ/mol) |
|---|---|---|
| C/C=C/CCC=N | 142 ± 2 | -34 ± 2 |
| C/C=C\CCC=N | 147 ± 2 | -29 ± 2 |
| C=CC=C.CC=N | 227 ± 2 | 56 ± 2 |
| C/C=C/C.C=C=N | 255 ± 2 | 82 ± 2 |
| C=CC(C)/N=C/C | 269 ± 2 | -23 ± 2 |
| C=C=CC.CC=N | 278 ± 2 | 109 ± 2 |
| CC1=CCCCN1 | 293 ± 2 | -102 ± 2 |
| C[C@H]1CC=N[C@H]1C | 302 ± 2 | -101 ± 2 |

* * *

Reactions of C=CNC(C=C)CC

| product | barrier (kJ/mol) | reaction energy (kJ/mol) |
|---|---|---|
| CC/C=C/CCC=N | 180 ± 2 | -31 ± 2 |
| CC/C=C\CCC=N | 186 ± 3 | -25 ± 2 |
| C=C/C=C/C.CC=N | 225 ± 2 | 46 ± 2 |
| C=C.C=CN/C=C/C | 244 ± 2 | 92 ± 2 |
| C/C=C/CC.C=C=N | 269 ± 2 | 85 ± 2 |
| C=CC(CC)/N=C/C | 270 ± 2 | -23 ± 2 |
| C=C=CCC.CC=N | 277 ± 2 | 110 ± 2 |
| C/C=C\CC.C=C=N | 281 ± 2 | 89 ± 2 |
| [CH-]=C[NH2+]C(C=C)CC | 307 ± 2 | 281 ± 2 |
| CC[C@H]1N[C@@H]2CC[C@H]12 | 367 ± 2 | 44 ± 2 |

* * *

Reactions of C=CC(N/C=C/CCO)C(F)F

| product | barrier (kJ/mol) | reaction energy (kJ/mol) |
|---|---|---|
| N=CC(C/C=C/C(F)F)CCO | 189 ± 4 | -23 ± 4 |
| C=CCNC(C=C)C(F)F.C=O | 230 ± 4 | 115 ± 4 |
| C=C[C@H](N[C@H]1CCCO1)C(F)F | 247 ± 4 | -38 ± 4 |
| C=CC(/N=C/CCCO)C(F)F | 284 ± 4 | -14 ± 4 |
| C[C@@H]1[C@H](C(F)F)N=C[C@@H]1CCO | 300 ± 4 | -85 ± 4 |
| C=C/C=C/NC(C=C)C(F)F.O | 306 ± 4 | 36 ± 4 |

* * *

Reactions of C=CC(C)N/C=C/c1ccc(F)cc1

| product | barrier (kJ/mol) | reaction energy (kJ/mol) |
|---|---|---|
| C[C@H]1CC[C@@H](c2ccc(F)cc2)C=N1 | 274 ± 4 | -88 ± 4 |
| C[C@H]1[C@@H](C)N=C[C@H]1c1ccc(F)cc1 | 300 ± 4 | -85 ± 4 |